Loss of ethylene, calculated (electronic energies, gas phase; closed-shell steps only; from a machine-learned potential)

barrier in kcal/mol
CCN=C=C(SC)C(C)C | C=C.CSC(C#N)C(C)C | 38.9 ± 0.7
CCC(=S)C#CC(=O)F | C=C.O=C(F)C=C=C=S | 56.9 ± 0.7
C=C(CCC)C(C)OC | C=C.C=C(C)C(C)OC | 59.0 ± 0.4
CC[C@]1(C)C=NC(=S)[C@@H]1F | C=C.CC1=CNC(=S)C1F | 60.5 ± 0.7
CCO[SiH2]S(C)(=O)=O | C=C.CS(=O)(=O)[SiH2]O | 62.6 ± 0.6
C=CC(C)/N=C1/CCN1 | C/C=N\C1=NCC1.C=C | 63.1 ± 0.6
CCC(C)(F)/C=C(/Cl)Br | C/C(F)=C/C(Cl)Br.C=C | 63.5 ± 0.6
C=C=CC(=O)NCC | C=C.C=C=CC(=N)O | 63.6 ± 0.6
C=CC1(Br)NCC(C)=C1C | C=C.Cc1c[nH]c(Br)c1C | 67.8 ± 0.7
CCO[SiH2]CO | C=C.OC[SiH2]O | 68.0 ± 0.4
CCO[SiH3] | C=C.O[SiH3] | 68.9 ± 0.3
CCN(C=O)C(=O)C(C)C | C=C.CC(C)C(=O)NC=O | 86.9 ± 0.7